Easiest reactions found, calculated (gas phase, no zero-point energy; products apart; closed-shell steps only; machine-learned potential, ±2 kJ/mol)

O=C1CC(c2ccco2)C(=O)O1

| product | reaction energy (kJ/mol) | barrier (kJ/mol) | kind |
|---|---|---|---|
| O=C=C(CC(=O)O)c1ccco1 | 94 | 285 |  |
| O=C/C=C\C=C1\CC(=O)OC1=O | 61 | 290 |  |
| C=C(C=O)c1ccco1.O=C=O | 50 | 300 | loss of carbon dioxide |

CN(CO)C/N=C\S

| product | reaction energy (kJ/mol) | barrier (kJ/mol) | kind |
|---|---|---|---|
| CN(/C=N/C=S)CO.[H][H] | 60 | 155 | loss of hydrogen |
| C=O.CNC/N=C\S | 73 | 163 | loss of formaldehyde |
| C=NC.C=NC(O)S | 88 | 205 |  |
| C=NCO.C=NCS | 103 | 229 |  |